[R]CCCl with silane: calculated barriers for 5 substituents R (electronic energies, gas phase; reactants and products apart; closed-shell steps only; lowest routes found; ±1.8 kJ/mol)

R = chloro: ClCCCl.[SiH4] → [H][H].[SiH3]C(Cl)CCl

| R | barrier relative to R = H (kJ/mol) | reaction energy (kJ/mol) |
|---|---|---|
| 2-hydroxyethyl | 1 | 29 |
| ethyl | 0 | 30 |
| chloro | -4 | 32 |
| trifluoromethyl | 14 | 36 |
| H | 0 | 32 |
(R = H: 330 kJ/mol)